Lowest calculated barriers found (gas phase, electronic energies; reactants and products apart; ±0.7 kcal/mol)

{
  "reactant": "O=CCOC1NC(O)=C1F",
  "reactions_kcal_mol": [
    {
      "product": "OC1=N[C@H]2OC[C@@H](O)[C@@]12F",
      "barrier": 15,
      "reaction_energy": -30
    },
    {
      "product": "N=C(O)/C(F)=C/OCC=O",
      "barrier": 26,
      "reaction_energy": -26,
      "type": "ring opening"
    },
    {
      "product": "O=CC=O.OC1NC=C1F",
      "barrier": 55,
      "reaction_energy": 15
    },
    {
      "product": "NC(OCC=O)C(F)=C=O",
      "barrier": 55,
      "reaction_energy": -7
    },
    {
      "product": "O[C@H]1N[C@@H]2OC=CO[C@]12F",
      "barrier": 60,
      "reaction_energy": -20
    },
    {
      "product": "O=C1NC=C1F.O=CCO",
      "barrier": 71,
      "reaction_energy": 3
    }
  ]
}

{
  "reactant": "BCSC#N.CNC(=S)CCl",
  "reactions_kcal_mol": [
    {
      "product": "BCS/C=N/S/C(=C/Cl)NC",
      "barrier": 47,
      "reaction_energy": 16,
      "type": "addition"
    }
  ]
}

{
  "reactant": "CC1=C(F)C(Cl)CN1",
  "reactions_kcal_mol": [
    {
      "product": "CC1=NCC=C1F.Cl",
      "barrier": 20,
      "reaction_energy": 5,
      "type": "loss of hydrogen chloride"
    }
  ]
}